[1,3] hydrogen shift, calculated (gas phase, no zero-point energy; closed-shell steps only; ±0.6 kcal/mol)

(reaction energy, barrier; kcal/mol)
- CC(NCN(C)C)C(=S)S → CC(NCN(C)C)=C(S)S: +3, 62
- CNCC(=S)CC(N)(S)Br → CNCC(=S)CC([NH3+])([S-])Br: +12, 37
- C=C(P)/C=C/S → C=C(P)CC=S: +5, 60
- CC1=NC(C)C=C1N → CC1=NC(C)CC1=N: -1, 76
- CC(Br)=C=CS → C/C(Br)=C/C=S: -18, 44
- CCC1=NSCC1(Cl)SNO → C/C=C1/NSCC1(Cl)SNO: +15, 78